Computed reactions, easiest found (electronic energies, gas phase; closed-shell steps only; machine-learned potential)

{
  "reactant": "SCC#CCl",
  "reactions_kj_mol": [
    {
      "product": "C=C=C(S)Cl",
      "reaction_energy": -24,
      "barrier": 239,
      "error": 2,
      "type": "[1,3] shift of a group"
    },
    {
      "product": "Cl/C=C1\\CS1",
      "reaction_energy": -63,
      "barrier": 274,
      "error": 2
    },
    {
      "product": "S/C=C\\[C]Cl",
      "reaction_energy": 119,
      "barrier": 299,
      "error": 8,
      "type": "[1,2] hydrogen shift"
    }
  ]
}